Calculated reactions, lowest barriers found (electronic energies, gas phase; reactants and products apart; closed-shell steps only; from a machine-learned potential)

reactant: C/C(=C/S)OC=C=O
product: CC1(C=S)OCC1=O
barrier: 121 ± 2 kJ/mol
reaction energy: -51 ± 2 kJ/mol

reactant: C=C(C)C(Cl)CCc1ccc(N)cc1
product: C=C(C)/C=C/Cc1ccc(N)cc1.Cl
barrier: 226 ± 4 kJ/mol
reaction energy: +67 ± 4 kJ/mol

reactant: C=C(C)C(Cl)CCc1ccc(N)cc1
product: C=C(C)C(Cl)CCC1=CCC(=N)C=C1
barrier: 349 ± 4 kJ/mol
reaction energy: +116 ± 4 kJ/mol

reactant: Cc1ccc(C(Cl)CCBr)cc1
product: Br.C=CC(Cl)c1ccc(C)cc1
barrier: 263 ± 4 kJ/mol
reaction energy: +98 ± 4 kJ/mol

reactant: Cc1ccc(C(Cl)CCBr)cc1
product: C[C@@H]1C=C[C@@]2(C=C1)[C@H](Cl)[C@H]2CBr
barrier: 391 ± 4 kJ/mol
reaction energy: +183 ± 4 kJ/mol

reactant: Cc1ccc(C(Cl)CCBr)cc1
product: CC1=C=CC(C(Cl)CCBr)=CC1
barrier: 465 ± 4 kJ/mol
reaction energy: +308 ± 4 kJ/mol

reactant: CCC(Cl)c1ccc(C)cc1
product: C/C=C/c1ccc(C)cc1.Cl
barrier: 210 ± 3 kJ/mol
reaction energy: +67 ± 3 kJ/mol

reactant: CCC(Cl)c1ccc(C)cc1
product: CC1=C[C@H]2CC[C@@H](Cl)C2=CC1
barrier: 427 ± 3 kJ/mol
reaction energy: +81 ± 3 kJ/mol

reactant: COCCCCCl
product: C=CCCOC.Cl
barrier: 267 ± 2 kJ/mol
reaction energy: +82 ± 2 kJ/mol

reactant: COCCCCCl
product: C.O=CCCCCl
barrier: 376 ± 9 kJ/mol
reaction energy: -8 ± 2 kJ/mol

reactant: COCCCCCl
product: CC(Cl)CCCO
barrier: 429 ± 9 kJ/mol
reaction energy: -51 ± 2 kJ/mol

reactant: CC(=O)OC(Cl)CCC(F)F
product: CC(=O)Cl.O=CCCC(F)F
barrier: 180 ± 3 kJ/mol
reaction energy: +79 ± 3 kJ/mol

reactant: CC(=O)OC(Cl)CCC(F)F
product: CC(=O)O/C=C/CC(F)F.Cl
barrier: 197 ± 3 kJ/mol
reaction energy: +80 ± 3 kJ/mol

reactant: CC(=O)OC(Cl)CCC(F)F
product: CC(=O)O.FC(F)C/C=C\Cl
barrier: 231 ± 3 kJ/mol
reaction energy: +67 ± 3 kJ/mol

reactant: CC(=O)OC(Cl)CCC(F)F
product: CC(=O)[C@H](C[C@H](O)Cl)C(F)F
barrier: 377 ± 3 kJ/mol
reaction energy: +44 ± 3 kJ/mol

reactant: C=C(C#N)CC([O-])S(C)(=O)=O
product: C=C(C#N)CC(O)S(=C)(=O)[O-]
barrier: 63 ± 3 kJ/mol
reaction energy: +51 ± 3 kJ/mol

reactant: C=C(C#N)CC([O-])S(C)(=O)=O
product: CS(=O)(=O)C1C[C-](C#N)CO1
barrier: 81 ± 3 kJ/mol
reaction energy: +50 ± 3 kJ/mol

reactant: C=C(C#N)CC([O-])S(C)(=O)=O
product: C=C(C#N)[CH-]C(O)S(C)(=O)=O
barrier: 173 ± 3 kJ/mol
reaction energy: +58 ± 3 kJ/mol

reactant: C=C(C#N)CC([O-])S(C)(=O)=O
product: C=C(C#N)CC(OC)S(=O)[O-]
barrier: 215 ± 3 kJ/mol
reaction energy: +6 ± 3 kJ/mol

reactant: C=C(C#N)CC([O-])S(C)(=O)=O
product: C=C(C#N)CC(O)=S(C)(=O)[O-]
barrier: 248 ± 3 kJ/mol
reaction energy: +105 ± 3 kJ/mol

reactant: C=C1COOC1.OC1(S)C=C1Br
product: CC1(OC2(S)C=C2Br)COOC1
barrier: 197 ± 4 kJ/mol
reaction energy: -76 ± 4 kJ/mol

reactant: C=C(C#N)CC([O-])[SiH3]
product: N#C[C-]1COC([SiH3])C1
barrier: 33 ± 2 kJ/mol
reaction energy: +5 ± 2 kJ/mol

reactant: C=C(C#N)CC([O-])[SiH3]
product: [CH-]=C(C#N)CC(O)[SiH3]
barrier: 53 ± 2 kJ/mol
reaction energy: +48 ± 2 kJ/mol

reactant: C=C(C#N)CC([O-])[SiH3]
product: C=C(C#N)[CH-]C(O)[SiH3]
barrier: 128 ± 2 kJ/mol
reaction energy: +9 ± 2 kJ/mol

reactant: C=C(C)OC(=C=N)C1(N)CN1
product: C=C(C)O/C(C=N)=C(\N)C=N
barrier: 184 ± 9 kJ/mol
reaction energy: -157 ± 3 kJ/mol

reactant: C=C(C)OC(=C=N)C1(N)CN1
product: C=C(C)OC(=C=N)C(=N)CN
barrier: 184 ± 3 kJ/mol
reaction energy: -67 ± 3 kJ/mol

reactant: C=C(C)OC(=C=N)C1(N)CN1
product: C=C(C)OC(=C=N)/C(N)=N\C
barrier: 279 ± 3 kJ/mol
reaction energy: -77 ± 3 kJ/mol

reactant: C=C(C)OC(=C=N)C1(N)CN1
product: CC1(C)OC(=C=N)C2(N)CN12
barrier: 294 ± 3 kJ/mol
reaction energy: -85 ± 3 kJ/mol

reactant: C=C(C)OC(=C=N)C1(N)CN1
product: C=C(C)OC=C=N.NC1=NC1
barrier: 335 ± 3 kJ/mol
reaction energy: +111 ± 3 kJ/mol

reactant: C=C(CC[O-])C1CO1
product: C=C1CCOC1C[O-]
barrier: 51 ± 1 kJ/mol
reaction energy: -71 ± 1 kJ/mol

reactant: C=C(CC[O-])C1CO1
product: C=C1CCOCC1[O-]
barrier: 58 ± 1 kJ/mol
reaction energy: -107 ± 1 kJ/mol

reactant: C=C(CC[O-])C1CO1
product: C=C(CCO)[C-]1CO1
barrier: 69 ± 1 kJ/mol
reaction energy: +57 ± 1 kJ/mol

reactant: C=C(CC[O-])C1CO1
product: [CH-]=C(CCO)C1CO1
barrier: 81 ± 1 kJ/mol
reaction energy: +73 ± 1 kJ/mol

reactant: C=C(CC[O-])C1CO1
product: [O-]C/C=C1/CCOC1
barrier: 90 ± 1 kJ/mol
reaction energy: -54 ± 1 kJ/mol

reactant: C=C(CC[O-])C1CO1
product: C1C[C-](C2CO2)CO1
barrier: 92 ± 1 kJ/mol
reaction energy: +77 ± 1 kJ/mol

reactant: C=C(CC[O-])C1CO1
product: [O-]C/C=C1\CCOC1
barrier: 100 ± 1 kJ/mol
reaction energy: -53 ± 1 kJ/mol

reactant: C=C(CC[O-])C1CO1
product: C=C([CH-]CO)C1CO1
barrier: 137 ± 1 kJ/mol
reaction energy: +34 ± 1 kJ/mol

reactant: C=C(CC[O-])C1CO1
product: C=C(CCO)C1[CH-]O1
barrier: 142 ± 1 kJ/mol
reaction energy: +75 ± 1 kJ/mol

reactant: C=C(CC[O-])C1CO1
product: C=C1[CH-]OCOCC1
barrier: 218 ± 2 kJ/mol
reaction energy: -4 ± 1 kJ/mol

reactant: C=CCC([O-])CC
product: [CH-]=CCC(O)CC
barrier: 81 ± 1 kJ/mol
reaction energy: +78 ± 1 kJ/mol

reactant: C=CCC([O-])CC
product: C=[C-]CC(O)CC
barrier: 95 ± 1 kJ/mol
reaction energy: +83 ± 1 kJ/mol

reactant: C=CCC([O-])CC
product: CCC1C[CH-]CO1
barrier: 106 ± 1 kJ/mol
reaction energy: +99 ± 1 kJ/mol

reactant: C=CCC([O-])CC
product: C=C[CH-]C(O)CC
barrier: 132 ± 1 kJ/mol
reaction energy: +30 ± 1 kJ/mol

reactant: C=CCC([O-])CC
product: C=CCC(O)[CH-]C
barrier: 174 ± 1 kJ/mol
reaction energy: +118 ± 1 kJ/mol